Ring closure (ring of 4): 10 computed examples (gas phase, electronic energies; closed-shell steps only)

(barrier, reaction energy; kJ/mol)
O=C=C[N+](=O)[O-] | O=C1C=[N+]([O-])O1 | 40 ± 2 | 9 ± 2
CC(C)(O)C(=C=S)C=S | CC(C)(O)C1=CSC1=S | 41 ± 3 | -6 ± 3
CC(=O)C=C=O | CC1=CC(=O)O1 | 72 ± 1 | 58 ± 1
C=CC=C=O | O=C1C=CC1 | 131 ± 1 | 14 ± 1
C=C=C=N/N=C/NC | C=C=C1N=NC1NC | 145 ± 2 | 50 ± 2
O=C=Cc1ccncc1 | O=C1C=C2C=CN=CC12 | 187 ± 3 | 154 ± 3
C=C(/C=C\C)C(C)(O)CF | C[C@H]1C=C([C@](C)(O)CF)C1 | 204 ± 3 | 26 ± 3
S=C=N/N=C1/CS1 | S=C1N=NC12CS2 | 222 ± 2 | 72 ± 2
C=CC1=CC(=O)N=N1 | O=C1N=NC2=CCC12 | 225 ± 3 | 123 ± 2
NCC#CBr | BrC1=[C-]C[NH2+]1 | 237 ± 2 | 210 ± 1